Substituent effects on [R]CC(=O)F with borane, calculated (electronic energies, gas phase; reactants and products apart; lowest routes found; machine-learned potential)

R = chloro: B.O=C(F)CCl → BF.O=CCCl

R,barrier / kcal/mol,reaction energy / kcal/mol
4-methoxyphenyl,7.3 ± 0.9,-35.1 ± 0.9
acetyl,9.4 ± 0.6,-35.5 ± 0.6
benzyl,9.9 ± 0.8,-34.1 ± 0.8
chloro,10.3 ± 0.4,-37.2 ± 0.4
trifluoromethyl,11.4 ± 0.6,-36.5 ± 0.6
cyano,11.9 ± 0.5,-37.3 ± 0.5
acetamido,11.9 ± 0.6,-36.4 ± 0.6
trifluoromethoxy,14.6 ± 0.7,-37.1 ± 0.7